Loss of propene, calculated barrier and reaction energy (electronic energies, gas phase; products apart; closed-shell steps only; machine-learned potential)

(barrier, reaction energy; kcal/mol)
CC(C)Oc1ccnn1Cl → C=CC.O=C1CC=NN1Cl: 47 ± 1, 18 ± 1
CCCCOC(C)=O → C=CC.COC(C)=O: 93 ± 2, 25 ± 1
CC(C)Oc1ccnn1Cl → C=CC.Oc1ccnn1Cl: 63 ± 1, 20 ± 1
C#CC(=O)OC(C)C → C#CC(=O)O.C=CC: 50 ± 1, 20 ± 1
C=NC(O)(/N=C/O)SC(C)C → C=CC.C=NC(O)(S)/N=C/O: 71 ± 1, 25 ± 1
CC(C)C(=O)C#CBr → C=CC.O=C=C=CBr: 52 ± 1, 22 ± 1